Calculated barriers (gas phase, electronic energies; relative to separate molecules; closed-shell steps only)

reaction, barrier (kJ/mol)
NO.O=C/C=C/[SiH3] >> O=CCC([SiH3])NO  175 ± 2
NO.O=C/C=C/[SiH3] >> O=CC(C[SiH3])NO  192 ± 9